Isomers, calculated energies in kcal/mol (gas phase, no zero-point energy; best shapes found; from a machine-learned potential, ±0.7 kcal/mol)

C/C=C(C)/C(=C\C=O)NS < C/C=C(C)/C(/C=C\O)=[NH+]/[S-] < C/C=C(\C)C(=C=CO)NS
0.0, 4.0, 25.5

---

BO/C(C)=C\CS(C)(=O)=O < CC1=CC(S(C)(=O)=O)[BH2-][OH+]1 < [BH3-]/[O+]=C(C)\C=C\S(C)(=O)=O < [BH3-]/[O+]=C(C)\C=C\S(=C)(=O)O
0.0, 14.7, 43.6, 89.2

---

C/C=C(/N)OB(C)C < CB(C)C(C)C(N)=O < CB(C)C(C)C(=N)O
0.0, 7.3, 18.2

---

CC1=CCCCSC1 < C=CC/C=C(/C)CS < C=CSCC(C)C=C
0.0, 17.6, 20.7